Easiest reactions found, calculated (gas phase, no zero-point energy; relative to separate molecules; closed-shell steps only; machine-learned potential, ±0.03 eV)

Reactions of FC1(Cl)CCO1.S=C=C1NN1

| product | barrier (eV) | reaction energy (eV) | kind |
|---|---|---|---|
| F[C@]1(Cl)OC[C@H]1[C@@H]1SC12NN2 | 2.19 | -1.72 |  |